Retro-[4+2] cycloaddition: 6 computed examples (gas phase, no zero-point energy; products apart; closed-shell steps only; ±0.6 kcal/mol)

(barrier, reaction energy; kcal/mol)
- ON1CN2C=CC1C2 → C1=CCN=C1.C=NO: 28.6, -3.8
- C=CN1OC[C@H]2C(=C1O)[C@@H]2O → C=C/N=C(\O)C1=CC1O.C=O: 29.3, -7.7
- BC1=C=CCSC1 → BC(=C)C#C.C=S: 33.4, 27.9
- CC(Cl)OC1=C=CNCO1 → C=O.CC(Cl)OC#CC=N: 38.5, 19.3
- CCC1CCOC(C)=N1 → C=C.CC/C=N/C(C)=O: 51.3, 29.5
- C[C@H]1CCC=C(Cl)[C@@H]1C → C=C/C(Cl)=C\C.C=CC: 72.7, 44.8